Isomers, calculated energies in kcal/mol (gas phase, electronic energies; best shapes found; ±0.8 kcal/mol)

COC(=O)CC(=O)NCC#N  0.0
N#CCNC1(O)COC(=O)C1  13.1
COC1(O)CC(=O)N1CC#N  28.1
COC(=O)CC(=O)N1CC1=N  41.6
COC1(O)CC(=O)NC=C=N1  54.4

CC1CN=C(CN=[N+]=[N-])O1  0.0
C=CCNC(=O)CN=[N+]=[N-]  0.3
C=CC/N=C(/O)CN=[N+]=[N-]  17.3
C=CCNC(=O)/N=N\N=C  19.9
C=CCN1C(=O)CN=[N+]1[NH-]  28.6

CC(=C=C=C=O)NC(=O)F  0.0
CC1(F)C(=N)OC1=C=C=O  15.0
C[C@@]12N[C@]1(F)OC2=C=C=O  42.6

CCC=C=N/C(Cl)=C/NC  0.0
CCC#C/N=C(/Cl)CNC  11.8
CCC#CNC1(Cl)CN1C  29.9

C=NC1=C(CC(C)=O)CCC1  0.0
C=C1CC2=C(CCC2)NCO1  4.2
C/N=C1/CCC/C1=C/C(C)=O  6.0
C[C@@]12C[C@@]13CCCC3=NCO2  7.9
CC(=O)CC12CCCC1=NC2  18.3

CC(=O)OCNC(=O)COS(C)(=O)=O  0.0
CC(=O)OCN/C(O)=C\OS(C)(=O)=O  25.4
CC(=O)OCN1C(=O)COS1(C)(=O)O  47.5
C=S(=O)(O)OCC(=O)NCOC(C)=O  48.2